[R]C=CC with hydroxide (hydrogen transfer between molecules): computed barriers for 7 substituents R (gas phase, no zero-point energy; relative to the pair in contact; lowest routes found)

R = 4-cyanophenyl: C/C=C/c1ccc(C#N)cc1.[OH-] → C/[C-]=C/c1ccc(C#N)cc1.O

barrier, kcal/mol
C/C=C/C(F)F.[OH-] → C/[C-]=C/C(F)F.O: 7.7 ± 0.5
C/C=C/c1ccncc1.[OH-] → C/[C-]=C/c1ccncc1.O: 8.1 ± 0.7
C/C=C/C(C)C.[OH-] → C/[C-]=C/C(C)C.O: 8.1 ± 0.3
C/C=C/c1ccc(C#N)cc1.[OH-] → C/[C-]=C/c1ccc(C#N)cc1.O: 8.3 ± 0.9
C=CC.[OH-] → C=[C-]C.O: 9.0 ± 0.2
C/C=C/c1ccc(Cl)cc1.[OH-] → C/[C-]=C/c1ccc(Cl)cc1.O: 9.2 ± 0.8
C=CC/C=C/C.[OH-] → C=CC/C=[C-]/C.O: 11.4 ± 0.3